Computed reactions, easiest found (gas phase, no zero-point energy; products apart)

{
  "reactant": "CN1CC2=NC(=S)C1C2",
  "reactions_kcal_mol": [
    {
      "product": "C=C(C/C=N/C)N=C=S",
      "reaction_energy": -48.0,
      "barrier": 15.5,
      "error": 2.1
    },
    {
      "product": "CN1C[C@@]23C[C@@]12C(S)=N3",
      "reaction_energy": 29.4,
      "barrier": 58.6,
      "error": 0.6
    },
    {
      "product": "CN1C=C2CC1C(S)=N2",
      "reaction_energy": 23.2,
      "barrier": 72.3,
      "error": 2.2,
      "type": "[1,5] hydrogen shift"
    }
  ]
}

* * *

{
  "reactant": "CC(O)(F)CCC=N",
  "reactions_kcal_mol": [
    {
      "product": "C[C@@]1(F)CC[C@@H](N)O1",
      "reaction_energy": -7.2,
      "barrier": 42.6,
      "error": 0.6
    },
    {
      "product": "CC(=O)CCC=N.F",
      "reaction_energy": 11.9,
      "barrier": 46.4,
      "error": 0.6,
      "type": "loss of hydrogen fluoride"
    },
    {
      "product": "C/C(O)=C/CC=N.F",
      "reaction_energy": 20.2,
      "barrier": 52.6,
      "error": 0.6,
      "type": "loss of hydrogen fluoride"
    },
    {
      "product": "C=C(O)CCC=N.F",
      "reaction_energy": 21.9,
      "barrier": 56.9,
      "error": 0.6,
      "type": "loss of hydrogen fluoride"
    },
    {
      "product": "CC(O)(F)C/C=C/N",
      "reaction_energy": 3.4,
      "barrier": 71.8,
      "error": 0.6,
      "type": "[1,3] hydrogen shift"
    },
    {
      "product": "C/C(F)=C/CC=N.O",
      "reaction_energy": 26.5,
      "barrier": 78.0,
      "error": 0.6,
      "type": "loss of water"
    },
    {
      "product": "C.N=CCCC(=O)F",
      "reaction_energy": 8.3,
      "barrier": 92.4,
      "error": 0.6,
      "type": "loss of methane"
    },
    {
      "product": "CC(=O)F.CCC=N",
      "reaction_energy": 10.1,
      "barrier": 94.6,
      "error": 0.6
    }
  ]
}

* * *

{
  "reactant": "OC(=[OH+])Cc1ccco1",
  "reactions_kcal_mol": [
    {
      "product": "O=C(O)CC1=[O+]C=CC1",
      "reaction_energy": 5.6,
      "barrier": 19.1,
      "error": 0.4,
      "type": "[1,5] hydrogen shift"
    },
    {
      "product": "OC(O)/C=C1\\C=CC=[O+]1",
      "reaction_energy": 22.1,
      "barrier": 45.8,
      "error": 0.4,
      "type": "[1,2] hydrogen shift"
    },
    {
      "product": "O=C([OH2+])Cc1ccco1",
      "reaction_energy": 19.9,
      "barrier": 51.7,
      "error": 0.4,
      "type": "[1,3] hydrogen shift"
    }
  ]
}